Computed activation energies (electronic energies, gas phase; closed-shell steps only; ±0.6 kcal/mol)

reaction, barrier (kcal/mol)
CCC(C)(C=N)C(C)=O>>C=C.CC(=O)/C(C)=C/N,61
CCC(C)(C=N)C(C)=O>>C=C=O.CC/C(C)=C/N,69
CCC(C)(C=N)C(C)=O>>C=C(O)C(C)(C=N)CC,71
CCC(C)(C=N)C(C)=O>>C/C=C(\C)C=N.C[C]O,82
CCC(C)(C=N)C(C)=O>>C=C=O.CCC(C)C=N,90
CCC(C)(C=N)C(C)=O>>C#N.CCC(C)C(C)=O,93